Loss of acetylene: 6 computed examples (gas phase, no zero-point energy; products apart, ions in contact; closed-shell steps only; ±2 kJ/mol)

barrier, reaction energy in kJ/mol
- C=CC/C=C/C#[N+]COC → C#C.C=CCC#[N+]COC: 293, 172
- C=CSC1=NCCC1 → C#C.S=C1CCCN1: 313, 118
- OB(O)/C=C\OC(F)(F)F → C#C.OB(O)OC(F)(F)F: 227, 43
- C=CC/C=C/B(O)O → C#C.C=CCB(O)O: 301, 156
- O/C=C/B(O)O → C#C.OB(O)O: 371, 84
- OB(O)/C=C\F → C#C.OB(O)F: 199, -5